Calculated start, saddle point and product (gas phase, no zero-point energy; ±0.7 kcal/mol)

C/N=N/C(C)C=C=C=NO → CN/N=C(/C)C=C=C=NO ([1,3] hydrogen shift)

Start (Å)
C 0.132 -3.615 -1.236
N 0.343 -2.623 -0.186
N -0.173 -1.529 -0.456
C 0.054 -0.526 0.607
C -1.273 0.111 0.961
C 1.073 0.446 0.073
C 0.899 1.752 0.017
C 0.686 3.001 -0.001
N 0.652 4.248 -0.093
O -0.570 4.784 0.367
H -0.342 -4.484 -0.783
H -0.475 -3.219 -2.048
H 1.110 -3.924 -1.600
H 0.490 -1.039 1.469
H -1.137 0.857 1.740
H -1.965 -0.649 1.321
H -1.708 0.596 0.089
H 2.007 0.020 -0.278
H -0.435 5.725 0.222

Saddle point (Å), 59.9 kcal/mol above the start
C 0.586 -3.560 -0.916
N 0.147 -2.432 -0.097
N -0.694 -1.618 -0.592
C -0.490 -0.444 0.187
C -1.711 0.313 0.613
C 0.658 0.332 -0.274
C 0.792 1.639 -0.069
C 0.854 2.877 0.170
N 1.054 4.106 0.322
O -0.041 4.732 0.984
H 0.557 -4.463 -0.313
H -0.060 -3.640 -1.787
H 1.611 -3.378 -1.234
H 0.454 -1.527 0.788
H -1.447 0.998 1.417
H -2.485 -0.362 0.969
H -2.113 0.916 -0.206
H 1.442 -0.202 -0.800
H 0.257 5.645 1.016

Product (Å), -5.1 kcal/mol from the start
C 0.411 -3.561 -1.122
N 0.669 -2.269 -0.507
N -0.501 -1.647 -0.135
C -0.457 -0.401 0.203
C -1.745 0.263 0.577
C 0.781 0.366 0.271
C 0.813 1.683 0.444
C 0.798 2.936 0.602
N 0.967 4.168 0.760
O -0.252 4.868 0.811
H -0.100 -4.194 -0.403
H -0.203 -3.485 -2.021
H 1.366 -4.016 -1.373
H 1.251 -1.688 -1.096
H -1.690 0.671 1.587
H -2.551 -0.460 0.519
H -1.958 1.096 -0.094
H 1.721 -0.173 0.236
H 0.046 5.774 0.926

Changing bonds at start, saddle and product (Å; atoms numbered as listed): C4–H14 1.09, 1.56, 2.50; N2–H14 2.30, 1.30, 1.01